[1,5] hydrogen shift: 10 computed examples (gas phase, electronic energies; closed-shell steps only; ±0.6 kcal/mol)

barrier in kcal/mol
C=CC(=S)/C(Br)=C(/C)O → C=C/C(S)=C(\Br)C(C)=O: 7.2
NC(=O)C(Cl)C[S-] → N=C([O-])C(Cl)CS: 14.2
CC/C(O)=C/C(O)=C/F → CCC(=O)/C=C(/O)CF: 21.3
C=CC/C=C(O)/N=N\C → C=CCC/C(O)=N\N=C: 29.3
Cc1ccc(CO)[nH]1 → CC1C=CC(CO)=N1: 50.2
ClCc1ccc(C2CC2)[nH]1 → ClCC1C=CC(C2CC2)=N1: 50.6
FC(F)(F)Oc1ccc[nH]1 → FC(F)(F)OC1C=CC=N1: 51.7
Nc1ccc(CO)[nH]1 → NC1C=CC(CO)=N1: 51.8
COCc1ccc(C=O)[nH]1 → COCC1=NC(C=O)C=C1: 59.2
N#CCc1ccc(O)[nH]1 → N#CCC1C=CC(=O)N1: 95.9